Calculated reaction energies (gas phase, no zero-point energy; reactants and products apart; machine-learned potential, ±3 kJ/mol)

# C=C(C)C#CS.C=C(O)N(C)O

| product | reaction energy (kJ/mol) |
|---|---|
| C=C(C)C(=C=S)CC(O)N(C)O | -160 |
| C=C(O)N(C)OCC(C)=C=CS | -59 |

# CC(F)(C=O)S/C=C\N

| product | reaction energy (kJ/mol) |
|---|---|
| C/C(F)=C\OC(N)C=S | 83 |
| C=C(F)C=O.NCC=S | 131 |
| CC(F)C=O.N=CC=S | 101 |

# ClC(Cl)=C1NN1.O=C(O)C1=CC1

| product | reaction energy (kJ/mol) |
|---|---|
| OC(O)(C1=CC1)C(Cl)(Cl)C1=NN1 | 7 |

# C=C1NCP1.FC1=NCNC1

| product | reaction energy (kJ/mol) |
|---|---|
| C[C@@]1([C@]2(F)CNC=N2)NCP1 | -132 |